Partners for Clc1ccc(-c2ccco2)cc1: lowest calculated barriers found (gas phase, no zero-point energy; relative to the pair in contact; products in contact; from a machine-learned potential, ±0.04 eV)

methoxide: CO.Clc1ccc(-c2[c-]cco2)cc1, barrier 0.24 eV, ΔE 0.20 eV
hydroperoxide ion: Clc1ccc(-c2cc[c-]o2)cc1.OO, barrier 0.14 eV, ΔE -0.02 eV
hydroxide: Clc1ccc(-c2[c-]cco2)cc1.O, barrier 0.25 eV, ΔE 0.13 eV
fluoride: Fc1ccc(-c2ccco2)cc1.[Cl-], barrier 0.60 eV, ΔE -1.35 eV
cyanomethanide: CC#N.Clc1ccc(-c2cc[c-]o2)cc1, barrier 0.53 eV, ΔE 0.15 eV
ammonium: Clc1ccc(C2=[O+]CC=C2)cc1.N, barrier 0.61 eV, ΔE 0.17 eV